[R]C1=CC(F)C1 (ring opening): calculated barriers against R (gas phase, no zero-point energy; lowest routes found; from a machine-learned potential)

R = vinyl: C=CC1=CC(F)C1 → C=CC(=C)/C=C/F

| R | barrier (eV) | reaction energy (eV) |
|---|---|---|
| methoxycarbonyl | 1.30 ± 0.03 | -0.28 ± 0.03 |
| H | 1.33 ± 0.02 | -0.41 ± 0.02 |
| 4-fluorophenyl | 1.35 ± 0.04 | -0.15 ± 0.04 |
| 2-furyl | 1.35 ± 0.03 | -0.18 ± 0.03 |
| vinyl | 1.40 ± 0.02 | -0.13 ± 0.02 |
| hydroxy | 1.40 ± 0.02 | -0.27 ± 0.02 |
| allyl | 1.41 ± 0.03 | -0.30 ± 0.02 |